Calculated reaction energies (electronic energies, gas phase; products apart; from a machine-learned potential, ±0.03 eV)

C/C=C(\[C@@]1(N)CN1)[C@H:1]([OH:2])[Br:3] → C/C=C(\C1(N)CN1)[CH:1]=[O:2].[BrH:3] (loss of hydrogen bromide): broken C1–Br3, O2–H4; formed Br3–H4; energy change 0.44 eV

C/C=C(/[C@@H](O)Br)[C@@:1]1(N)N[CH2:2]1 → C/C=C(/C(O)Br)[C-:1](N)[NH+]=[CH2:2] (ring opening): broken C1–C2; energy change 0.74 eV

C/C=C(/[C@@H](O)Br)[C@:1]1([NH2:2])C[NH:3]1 → C/C=C(/C(O)Br)[C:1](C[NH2:3])=[NH:2] (rearrangement): broken C1–N3, N2–H4; formed N3–H4; energy change -0.46 eV

N[C@@:2]1(/C(=C\[CH3:1])[C@H](O)Br)N[CH2:3]1 → N/[C:2](N[CH3:3])=C(\C=[CH2:1])C(O)Br (rearrangement): broken C1–H4, C2–C3; formed C3–H4; energy change -0.49 eV

C/C=C(/[C@H](O)Br)[C@]1([NH2:1])N[CH2:2]1 → C/C=C(/[C@H](O)Br)[C@]1([NH3+:1])N[CH-:2]1 ([1,3] hydrogen shift): broken C2–H3; formed N1–H3; energy change 2.71 eV